Computed reactions, easiest found (gas phase, electronic energies; products apart; closed-shell steps only; machine-learned potential)

{"reactant": "CC(C)(Cl)OC1NC1(C)C", "reactions_ev": [{"product": "CC(C)(Cl)OC(C)(C)C=N", "reaction_energy": -0.3, "barrier": 2.82, "error": 0.03}, {"product": "CC(C)C(=N)OC(C)(C)Cl", "reaction_energy": -0.89, "barrier": 3.0, "error": 0.09}, {"product": "CC(=N)C(C)OC(C)(C)Cl", "reaction_energy": -0.65, "barrier": 3.2, "error": 0.03}, {"product": "C=C(C)Cl.CC1(C)NC1O", "reaction_energy": 0.93, "barrier": 3.2, "error": 0.03}]}

* * *

{"reactant": "CO/C(C#N)=C/N=O", "reactions_ev": [{"product": "COC(=C=NO)C#N", "reaction_energy": 0.32, "barrier": 2.52, "error": 0.03, "type": "[1,3] hydrogen shift"}, {"product": "C=O.N=C=C=CN=O", "reaction_energy": 2.21, "barrier": 3.37, "error": 0.09, "type": "loss of formaldehyde"}, {"product": "N#CC1(/C=N/O)CO1", "reaction_energy": -0.26, "barrier": 4.02, "error": 0.02}, {"product": "N=C1CO/C1=C/N=O", "reaction_energy": 0.46, "barrier": 4.32, "error": 0.03}]}

* * *

{"reactant": "O=C1N(O)C2CN12", "reactions_ev": [{"product": "O=C=NC/C=N/O", "reaction_energy": -1.68, "barrier": 0.81, "error": 0.02}, {"product": "C1=NC1.O=C=NO", "reaction_energy": 1.25, "barrier": 2.03, "error": 0.02, "type": "retro-[2+2] cycloaddition"}, {"product": "O=C=NC1CN1O", "reaction_energy": -0.73, "barrier": 2.19, "error": 0.09}, {"product": "[O-]/C(=N/O)[N+]1=CC1", "reaction_energy": 2.44, "barrier": 2.74, "error": 0.09, "type": "ring opening"}, {"product": "O=CN(O)C1C=N1", "reaction_energy": 0.17, "barrier": 3.67, "error": 0.02}]}

* * *

{"reactant": "CO/C=C(\\F)CCS", "reactions_ev": [{"product": "CO[C@H]1SCC[C@@H]1F", "reaction_energy": -0.94, "barrier": 2.25, "error": 0.09}, {"product": "C=S.CO/C=C(/C)F", "reaction_energy": 1.16, "barrier": 3.3, "error": 0.09}]}